Computed reactant, transition state and product (electronic energies, gas phase; ±0.6 kcal/mol)

CN(S)C(C#N)ON → CN(S)C=C=N.N=O

Reactant (Å):
C -1.4 1.2 -0.4
N -1.1 -0.2 -0.5
S -1.1 -0.9 -2.0
C 0.1 -0.6 0.3
C -0.1 -0.2 1.7
N -0.2 0.0 2.9
O 1.2 0.1 -0.2
N 2.4 -0.4 0.4
H -1.5 1.5 0.6
H -2.4 1.3 -0.9
H -0.7 1.8 -0.9
H -0.1 -0.3 -2.6
H 0.2 -1.7 0.2
H 2.4 -1.4 0.3
H 2.3 -0.2 1.4

Transition state (Å), 56 kcal/mol above it:
C -1.2 1.1 -0.5
N -0.9 -0.3 -0.8
S -2.0 -1.1 -1.9
C -0.3 -1.0 0.1
C -0.0 -0.6 1.4
N 0.5 -0.1 2.4
O 1.9 0.1 -0.1
N 2.5 0.4 1.0
H -1.9 1.3 0.3
H -1.5 1.6 -1.4
H -0.2 1.6 -0.2
H -1.3 -1.0 -3.0
H -0.1 -2.0 -0.1
H 3.1 -0.4 1.2
H 1.5 0.3 2.0

Product (Å), at +51 kcal/mol:
C -1.1 0.9 -0.8
N -0.9 -0.5 -1.0
S -2.3 -1.3 -1.6
C -0.4 -1.2 0.1
C -0.1 -0.7 1.3
N 0.1 -0.1 2.4
O 2.5 1.3 0.2
N 2.9 0.8 1.2
H -1.8 1.2 0.0
H -1.4 1.4 -1.7
H -0.1 1.3 -0.5
H -1.9 -1.4 -2.9
H -0.2 -2.3 0.0
H 3.9 0.4 1.1
H 1.0 0.3 2.5

Bond lengths, start to saddle to product (Å; atoms in order): C4–O7 1.42, 2.42, 3.90; N8–H15 1.02, 1.47, 2.31; N6–H15 2.91, 1.14, 1.02